Calculated relative energies of isomers, kcal/mol (gas phase, electronic energies; best shapes found; from a machine-learned potential, ±0.6 kcal/mol)

CC(C)(C)[O+]1CCC1O < CC(CO)[O+]1CC1(C)C < CC(C)(C)[O+]1CC1CO < CC(C)(C)OC1C[OH+]C1
0, 11, 16, 24

N[C@H]1S[C@H]2C[C@]1(F)PO2 < NC1=C(F)CC(OP)S1 < NC(=S)C(F)/C=C/OP < NC(=S)/C(F)=C\COP < N=C=C(F)CC(S)OP < [NH-]C1=C(F)CC(OP)[SH+]1
0, 13, 15, 18, 47, 78